Calculated reaction energies (gas phase, electronic energies; reactants and products apart; closed-shell steps only; machine-learned potential, ±0.6 kcal/mol)

Reactions of C=N/C=C1\ON1C(C)F

| product | reaction energy (kcal/mol) | kind |
|---|---|---|
| C=N[C@@H]1C(=O)N1[C@@H](C)F | -43.1 | [1,3] shift of a group |
| CC(F)/N=C1/C=NCO1 | -79.1 | [1,5] shift of a group |
| C[C@@H](F)N1O[C@@]12C=NC2 | -2.8 | ring closure (ring of 4) |

Reactions of CCNNC(C)(C)C=O

| product | reaction energy (kcal/mol) | kind |
|---|---|---|
| CCN1NC(C)(C)C1O | 6.0 |  |
| C/C=N\NC(C)(C)CO | -3.3 |  |

Reactions of CB(N)C(=N)O.CC1(CO)OP1

| product | reaction energy (kcal/mol) | kind |
|---|---|---|
| CB(N)[C@@H](O)NP1O[C@@]1(C)CO | -20.8 | addition |
| CB(N)C=N.CC1(CO)OP1O | -14.2 |  |